Loss of methane: 10 computed examples (gas phase, electronic energies; products apart; closed-shell steps only; machine-learned potential)

(barrier, reaction energy; kJ/mol)
CCN(C)C1CP(C)C=N1 → C.CCN(C)C1=NC=PC1: 275 ± 3, 7 ± 3
C=C1ON[C@](C)(F)[C@H]1C → C.C=C1ON=C(F)C1C: 408 ± 9, 67 ± 3
C=C(Br)C(C)(O)CN → C.C=C(Br)C(=O)CN: 380 ± 2, 39 ± 2
C=C(CC)O[Si](C)(N)C(=C)C → C.C=C(CC)O[Si](=N)C(=C)C: 361 ± 3, 213 ± 3
CCC(C)(C)/C(=N\C)N(C)C → C.C=N/C(=C(\C)CC)N(C)C: 354 ± 3, 78 ± 3
CC(S)N1COC1=O → C.O=C1OCN1C=S: 369 ± 9, 41 ± 2
COC(F)C(C)(C)O → C.CC(C)(O)C(=O)F: 432 ± 2, -31 ± 2
CSC(=O)C[N+](C)(C)[BH-](C)C → C.CSC(=O)CN(C)B(C)C: 332 ± 3, -106 ± 3
CSC(C)(O)CCF → C.CSC(=O)CCF: 361 ± 2, 9 ± 2
C/C(=C\C(C)N)P(C)SN → C.C/C(=C\C=N)P(C)SN: 444 ± 3, 59 ± 3